Calculated relative energies of isomers, kcal/mol (electronic energies, gas phase; best shapes found; machine-learned potential, ±0.5 kcal/mol)

| isomer | energy |
|---|---|
| CSC(C)(C)C(C)=O | 0.0 |
| CSCC(C)C(C)=O | 3.0 |
| C=C(O)C(C)(C)SC | 10.8 |

| isomer | energy |
|---|---|
| CC1CCCCCC1 | 0.0 |
| C=CC(C)CCCC | 14.7 |
| CCC[C@@H]1[C@@H](C)[C@H]1C | 19.3 |

| isomer | energy |
|---|---|
| BC1CCN=C1O | 0.0 |
| O[C]C1BNCC1 | 11.5 |
| OC12[BH-]3C1CC[NH+]32 | 20.7 |

| isomer | energy |
|---|---|
| COC(=O)C=[NH2+] | 0.0 |
| C/[O+]=C(\O)C=N | 10.5 |
| C[OH+]C(=O)C=N | 28.9 |